Calculated reaction energies (electronic energies, gas phase; closed-shell steps only; ±0.7 kcal/mol)

reaction, reaction energy (kcal/mol)
C=C[C@H](C)CC[C@H]1CN1C>>C=CC(C)CCCCN=C  -12